Loss of formaldehyde, calculated reaction energy and barrier (electronic energies, gas phase; products apart; closed-shell steps only; machine-learned potential, ±0.6 kcal/mol)

reaction energy, barrier in kcal/mol
C#C[C@@]1(OC)OC[C@H](C)C1=C | C#CC1=C(C)C(C)CO1.C=O | 7 | 45
CCC1OC(CCl)=C1CO | C=O.CCC1C=C(CCl)O1 | 21 | 72
COC(O)(O)C#CS/C=N\N | C=O.N/N=C\SC=C=C(O)O | 12 | 48
COC(Br)CO | C=O.COCBr | 24 | 108
OCC(Br)c1cccs1 | Br/C=C1\CC=CS1.C=O | 41 | 58
C=C(C)C(Br)CO | C=C(C)CBr.C=O | 21 | 97